Hydrogen transfer between molecules: 8 computed examples (electronic energies, gas phase; relative to separate molecules; products in contact; closed-shell steps only; machine-learned potential)

reaction energy in kcal/mol
CNSC.N=CC=C=CO>>C/N=[S+]/C.[NH-]/C=C\C=C\O  +7.8 ± 2.1
CN/C(C)=C\Cl.O=C(S)C(O)F>>C/[NH+]=C(\C)CCl.O=C([S-])C(O)F  -10.4 ± 0.8
O=C(O)CS.[CH2-][S+](C)C>>C[S+](C)C.O=C([O-])CS  -27.2 ± 0.6
C=CSC(=C)S.CC1=NCPN1>>C=CSC(=C)[S-].CC1=[NH+]PCN1  -2.9 ± 0.8
C/N=N/CS.CNC(=O)P>>C/N=C(\[O-])P.C/[NH+]=N/CS  +40.1 ± 0.7
CN/C=C\C=N.NC1=C2CC2S1>>CNC/C=C\[NH-].[NH2+]=C1SC2=C1C2  +62.7 ± 2.2
C/N=N/CS.CNC(=O)P>>C/N=[NH+]/CS.CNC([O-])=P  +24.1 ± 2.1
CC1(OP)CO1.O=C=CC=S>>CC1([O+]=P)CO1.O=C/C=C\[S-]  +25.3 ± 2.1